[R]C=N with acetic acid (addition): computed barriers for 6 substituents R (electronic energies, gas phase; relative to separate molecules; lowest routes found; ±0.6 kcal/mol)

R = methoxycarbonyl: CC(=O)O.COC(=O)C=N → C=C(O)OC(N)C(=O)OC

| R | barrier (kcal/mol) | reaction energy (kcal/mol) |
|---|---|---|
| methoxycarbonyl | 34.4 | 13.0 |
| trifluoromethyl | 37.0 | 9.2 |
| mercapto | 37.3 | 15.6 |
| 2-hydroxyethyl | 38.1 | 16.4 |
| carbamoyl | 39.1 | 14.6 |
| fluoro | 40.4 | 10.8 |